[R]NC(N)=O ([1,3] hydrogen shift): calculated barriers for 20 substituents R (electronic energies, gas phase; closed-shell steps only; lowest routes found)

R = 2-oxopropyl: CC(=O)CNC(N)=O → CC(=O)C[NH2+]C(=N)[O-]

| R | barrier (eV) | reaction energy (eV) |
|---|---|---|
| dihydroxyboryl | 2.65 ± 0.02 | 1.78 ± 0.02 |
| hydroxymethyl | 2.21 ± 0.02 | 1.35 ± 0.02 |
| hydroxy | 2.19 ± 0.02 | 1.09 ± 0.02 |
| amino | 2.18 ± 0.02 | 1.32 ± 0.02 |
| carboxymethyl | 2.21 ± 0.02 | 1.38 ± 0.02 |
| dimethylphosphino | 2.27 ± 0.02 | 1.52 ± 0.02 |
| cyclobutyl | 2.15 ± 0.02 | 1.31 ± 0.02 |
| cyclopropyl | 2.20 ± 0.02 | 1.44 ± 0.02 |
| trimethylsilyl | 2.32 ± 0.02 | 1.52 ± 0.02 |
| allyl | 2.17 ± 0.02 | 1.35 ± 0.02 |
| aminomethyl | 2.18 ± 0.02 | 1.37 ± 0.02 |
| isopropyl | 2.12 ± 0.02 | 1.28 ± 0.02 |
| ethyl | 2.14 ± 0.02 | 1.29 ± 0.02 |
| 2-oxopropyl | 2.21 ± 0.02 | 1.35 ± 0.02 |
| methoxymethyl | 2.29 ± 0.02 | 1.44 ± 0.02 |
| benzyl | 2.18 ± 0.03 | 1.32 ± 0.03 |
| propargyl | 2.16 ± 0.02 | 1.34 ± 0.02 |
| tert-butyl | 2.07 ± 0.02 | 1.26 ± 0.02 |
| 2-hydroxyethyl | 2.17 ± 0.02 | 1.35 ± 0.02 |
| methyl | 2.14 ± 0.02 | 1.32 ± 0.02 |